Calculated relative energies of isomers, kcal/mol (electronic energies, gas phase; best shapes found; machine-learned potential, ±0.6 kcal/mol)

isomer,energy
CC(=O)[Si]1(N)C=CS1,0.0
CC(=O)/[Si](N)=C/C=S,31.9
CC(=O)[Si](=N)CC=S,48.3

isomer,energy
CC1(C)C[C@@H]2C[C@H](O1)S2,0.0
C=C(C)C[C@@H]1C[C@H](O)S1,6.0
CC(C)(O)CC1C=CS1,8.2
C=CCC(C)(C)OC=S,8.4
C=COC(C)(C)CC=S,17.0